Isomers by computed energy, kcal/mol (electronic energies, gas phase; best shapes found; machine-learned potential)

CCC(C(N)=O)C(=O)NO  0
CC[C@H]1C(=O)NO[C@]1(N)O  12 ± 1
CCC(C(=N)O)C(=O)NO  14 ± 1

---

C[SiH2]S/C(N)=C/C=C/Cl  0
C[SiH2]S[C@]1(N)C=C[C@H]1Cl  11 ± 1
C[SiH2]S[C@]12N[C@H]1C[C@H]2Cl  21 ± 1

---

CC(=O)C/C=C(/N)CP  0
C[C@H]1C=C[C@](N)(CP)O1  1 ± 1
CC(O)/C=C\C(=N)CP  11 ± 1
CC(O)/C=C\C(N)=C\P  11 ± 1

---

SC1=CNC(S)C1  0
S=C1CNC(S)C1  0
SC1=CC(S)NC1  3 ± 1
S=C1C[NH2+]C([S-])C1  21 ± 1
S[C@H]1C[C@]2(S)CN12  33 ± 1

---

CCC(N)C(=O)CN  0
CC/C(N)=C(\O)CN  10 ± 1
CC[C@H](N)[C@]1(O)CN1  20 ± 1

---

CC=C=C([SiH3])C#N  0
CC#CC([SiH3])=C=N  20 ± 1
C=C=C=C([SiH3])C=N  25 ± 1
CC#CC(=[SiH2])C=N  31 ± 1
CC#CC1([SiH3])C=N1  46 ± 1
C=C=C=C([SiH3])[C]N  59 ± 1

---

O=C1CCC1c1ccc(Cl)cc1  0
O=CC1(c2ccc(Cl)cc2)CC1  5 ± 1
O=C[C@H]1C[C@@H]1c1ccc(Cl)cc1  6 ± 1
O=C1CCC=C2C=CC1(Cl)C=C2  43 ± 1

---

C[C@H](O)C1=NNB[C@H]1C  0
CC1=C(C(C)O)N=[NH+][BH2-]1  29 ± 1
C[C@]12[BH2-][NH2+]N=C1[C@H](O)C2  52 ± 1
CC(=[OH+])C1=C(C)[BH2-][NH2+][N-]1  60 ± 2

---

C=C([SiH3])COC  0
COCC1C[SiH2]1  9 ± 1
COCC(C)=[SiH2]  18 ± 1

---

C[C@H]1N[SiH2][C@@H]1C=S  0
NC/C=C(/[SiH3])C=S  22 ± 1
[SiH3][C@H](C=S)[C@H]1CN1  34 ± 1